Computed reactions and their energies (electronic energies, gas phase; reactants and products apart; closed-shell steps only; ±0.6 kcal/mol)

product, reaction energy (kcal/mol)

Reactions of CN(C)C.O=C(O)CCC(=O)Cl
CN(C)CC(=O)CCC(=O)Cl.O	9
Reactions of CN(C)CC(=O)Cl.[SiH4]
CN(C)CC(Cl)O[SiH3]	-35  (addition)
CN(C)CC=O.[SiH3]Cl	-24
C[N+](C)([SiH3])/C=C(\[O-])Cl.[H][H]	25
CN(C)CC(=O)[SiH3].Cl	1
Reactions of CCCCNCC(C)Br
Br.C/C=C/NCCCC	18  (loss of hydrogen bromide)
Br.C=CCNCCCC	25  (loss of hydrogen bromide)
CCCCNCCCBr	4
C=CCC.CC(Br)CN	18
C=C.CCNCC(C)Br	26  (loss of ethylene)
C=NCCCC.CCBr	22
C=NCC(C)Br.CCC	19
Reactions of C=P.CS(=O)(=O)CC(=O)Cl
CPOS(C)(=O)=CC(=O)Cl	-7  (addition)
C=PCl.CS(=O)(=O)CC=O	-14
C=S(=O)(CC(=O)Cl)OPC	12  (addition)
C=PO[SH](C)(=O)CC(=O)Cl	41  (addition)
Reactions of CC(=O)CC(=O)Cl.CC(=O)O
CC(=O)OC(C)(O)CC(=O)Cl	-10  (addition)
CC(=O)CC(=O)OC(C)=O.Cl	0
CC(=O)/C=C(/Cl)OC(C)(O)O	15  (addition)
C=C(O)OC(C)(O)CC(=O)Cl	18  (addition)
C=C(CC(=O)Cl)OC(C)(O)O	16  (addition)
Reactions of C=COC.O=C(Cl)COc1ccccc1
COC(C)O/C(Cl)=C/Oc1ccccc1	-2  (addition)
Reactions of C#[N+][O-].O=C(Cl)CO
OCC1(Cl)OC=NO1	-31  ([3+2] cycloaddition)
O=C(Cl)CO/C=N\O	-24  (addition)
Reactions of CS.N#CCC(=O)Cl
CSC(=O)CC#N.Cl	-10
CSC(O)(Cl)CC#N	-8  (addition)
Cl.N#CCC(=O)CS	-3